Lowest calculated barriers found (electronic energies, gas phase; products apart; closed-shell steps only; from a machine-learned potential)

# ClC1CCN1
  C1=NCC1.Cl   activation energy 1.15 ± 0.02 eV   ΔE = 0.78 ± 0.02 eV  (loss of hydrogen chloride)
  C1=CNC1.Cl   activation energy 1.48 ± 0.02 eV   ΔE = 1.16 ± 0.02 eV  (loss of hydrogen chloride)
  C=C.N=CCl   activation energy 2.63 ± 0.09 eV   ΔE = 0.57 ± 0.02 eV  (retro-[2+2] cycloaddition)
  C=CNCCl   activation energy 2.63 ± 0.09 eV   ΔE = -0.25 ± 0.02 eV

# C=C(C)ON(C)CCON
  C=NCCON.CC(C)=O   activation energy 1.22 ± 0.03 eV   ΔE = -1.29 ± 0.03 eV  (loss of acetone)
  C/N=C/CON.CC(C)=O   activation energy 1.38 ± 0.03 eV   ΔE = -1.41 ± 0.03 eV  (loss of acetone)
  C/N=C\CON.CC(C)=O   activation energy 1.45 ± 0.03 eV   ΔE = -1.23 ± 0.03 eV  (loss of acetone)

# CC(/C=C(\N)O)=N\CF
  C/C(=C/C(=N)O)NCF   activation energy 0.28 ± 0.03 eV   ΔE = -0.27 ± 0.03 eV  ([1,5] hydrogen shift)
  C/C(=C/C(N)=O)NCF   activation energy 1.81 ± 0.03 eV   ΔE = -0.90 ± 0.03 eV

# C/C(=C\CS)CN
  C=CC(=C)CN.S   activation energy 2.31 ± 0.02 eV   ΔE = 0.84 ± 0.02 eV  (loss of hydrogen sulfide)
  C[C@@H](CN)[C@H]1CS1   activation energy 2.45 ± 0.02 eV   ΔE = -0.12 ± 0.02 eV
  C=C/C(C)=C/N.S   activation energy 2.71 ± 0.02 eV   ΔE = 0.50 ± 0.02 eV  (loss of hydrogen sulfide)
  C[C@@H]1[C@H](N)[C@H]1CS   activation energy 3.15 ± 0.02 eV   ΔE = 0.27 ± 0.02 eV
  C/C=C\CS.C=N   activation energy 4.55 ± 0.02 eV   ΔE = 1.05 ± 0.02 eV

# CCC(C)=C=C(N)C(N)=O
  CC/C(C)=C\C(=[NH2+])C(=N)[O-]   activation energy 1.66 ± 0.03 eV   ΔE = 0.50 ± 0.03 eV  ([1,4] hydrogen shift)
  CC/C(C)=C\C(=N)C(N)=O   activation energy 2.54 ± 0.03 eV   ΔE = -0.58 ± 0.03 eV  ([1,3] hydrogen shift)
  CCC(C)C#CN.N=C=O   activation energy 2.64 ± 0.03 eV   ΔE = 1.15 ± 0.03 eV  (loss of isocyanic acid)
  CC/C(C)=C1/C(=N)C1(N)O   activation energy 2.65 ± 0.03 eV   ΔE = 2.04 ± 0.03 eV
  C=C.CC#CC(N)C(N)=O   activation energy 2.77 ± 0.03 eV   ΔE = 1.50 ± 0.03 eV  (loss of ethylene)

# CON(C)O
  CN=O.CO   activation energy 1.79 ± 0.02 eV   ΔE = -0.15 ± 0.02 eV  (loss of methanol)
  C=NOC.O   activation energy 2.19 ± 0.02 eV   ΔE = -0.93 ± 0.02 eV  (loss of water)

# C=CO/C(N)=N\C(C)C
  CC(C)N=C=N.CC=O   activation energy 1.91 ± 0.03 eV   ΔE = 0.36 ± 0.03 eV  (loss of acetaldehyde)

# C#CCC(C)(CC)ON(C)O
  C#CCC(C)(O)CC.CN=O   activation energy 1.76 ± 0.03 eV   ΔE = -0.24 ± 0.03 eV
  C#CCC(C)(O)CC.C=NO   activation energy 2.23 ± 0.04 eV   ΔE = -0.80 ± 0.03 eV
  C#CCC(C)(CC)ON=C.O   activation energy 2.30 ± 0.03 eV   ΔE = -0.94 ± 0.03 eV  (loss of water)
  C/C=C(\C)ON(C)O.C=C=C   activation energy 2.78 ± 0.03 eV   ΔE = 1.03 ± 0.03 eV
  C#CCC(=C)CC.CN(O)O   activation energy 3.05 ± 0.03 eV   ΔE = 0.91 ± 0.03 eV